Easiest reactions found, calculated (electronic energies, gas phase; products apart; closed-shell steps only; ±0.7 kcal/mol)

COC(=O)/C=C/C(O)S

| product | barrier (kcal/mol) | reaction energy (kcal/mol) |
|---|---|---|
| CO/C(O)=C/[C@@H]1S[C@H]1O | 40.4 | 20.9 |
| COC(=O)/C=C/C=S.O | 41.5 | 8.7 |
| COC(=O)/C=C/C=O.S | 45.5 | 9.8 |
| COC1=C[C@@H]([C@H](O)S)O1 | 60.0 | 40.0 |
| COC(=O)C=C=CS.O | 77.6 | 25.6 |
| COC(O)=C=CC(O)S | 77.9 | 41.7 |

Cc1ccc(C(O)/C=C/C(=O)Cl)cc1

| product | barrier (kcal/mol) | reaction energy (kcal/mol) |
|---|---|---|
| CC1=C[C@@H]2OC(Cl)=C[C@H]3[C@@H](O)[C@@]23C=C1 | 64.1 | 45.5 |
| Cc1ccc(/C(O)=C/CC(=O)Cl)cc1 | 87.4 | -6.3 |

O=C(/C=C/[C@@H](O)F)[C@H]1CO1

| product | barrier (kcal/mol) | reaction energy (kcal/mol) |
|---|---|---|
| F.O=C/C=C/C(=O)C1CO1 | 44.2 | 8.4 |
| F.O=C(C=C=CO)C1CO1 | 71.1 | 32.6 |
| OC(/C=C/C(O)F)=C1\CO1 | 71.8 | 19.4 |
| C=CC(=O)C1CO1.O=CF | 86.9 | 8.0 |